Loss of ammonia: 6 computed examples (electronic energies, gas phase; products apart; closed-shell steps only; from a machine-learned potential)

(barrier, reaction energy; kcal/mol)
- CC(N)(O)NCN → CC(=O)NCN.N: 37 ± 1, -8 ± 1
- CC(C)=C(CF)NN → C=C(C)C(=N)CF.N: 51 ± 2, -13 ± 1
- CCN(N)C(C)C=O → CC/N=C(\C)C=O.N: 56 ± 1, -16 ± 1
- N[C@@H]1C[C@@]2(S)CS[C@@H]12 → N.S[C@@]12C=C[C@@H]1SC2: 67 ± 1, 20 ± 1
- CCN(N)C(C)C=O → C/C=N/C(C)C=O.N: 67 ± 2, -14 ± 1
- CCC(C)N(N)[SiH3] → CC/C(C)=N/[SiH3].N: 70 ± 1, -15 ± 1